Calculated reactions, lowest barriers found (gas phase, no zero-point energy; products apart; closed-shell steps only)

# C=CC(C)(F)/C=C/C

| product | reaction energy (kJ/mol) | barrier (kJ/mol) |
|---|---|---|
| C=C[C@@H]1[C@H](C)[C@]1(C)F | 32 ± 2 | 233 ± 2 |
| C=CC(=C)/C=C/C.F | 50 ± 2 | 238 ± 2 |
| C=C=C(C)/C=C/C.F | 88 ± 2 | 275 ± 2 |
| C#CC.C/C=C(\C)F | 141 ± 2 | 293 ± 2 |
| C=CC(C)=C=CC.F | 90 ± 2 | 295 ± 2 |
| C#CC.C/C=C(/C)F | 136 ± 2 | 301 ± 2 |
| C#C.CC/C=C(/C)F | 159 ± 2 | 309 ± 2 |

# C=C(OC(=S)CF)C(C)=O

| product | reaction energy (kJ/mol) | barrier (kJ/mol) |
|---|---|---|
| CC1=C2CSC(CF)(O1)O2 | 145 ± 3 | 184 ± 3 |
| C=C1O/C(=C\F)SC1(C)O | 22 ± 3 | 191 ± 3 |
| C=C1OC(S)(CF)OC1=C | 20 ± 3 | 193 ± 3 |
| CC1=C(OC(=S)CF)CO1 | 122 ± 3 | 244 ± 3 |
| CC(=O)/C(C)=[O+]/C([S-])=C/F | 169 ± 9 | 250 ± 3 |
| CC(=O)C(C)=O.FC=C=S | 109 ± 3 | 289 ± 3 |
| C=C(O)C(=C)OC(=S)CF | 47 ± 3 | 290 ± 3 |

# FC1=C(Cl)OC(Cl)C1

| product | reaction energy (kJ/mol) | barrier (kJ/mol) |
|---|---|---|
| Cl.Fc1ccoc1Cl | 12 ± 2 | 184 ± 2 |
| O=C(Cl)[C@@]1(F)C[C@@H]1Cl | -10 ± 2 | 210 ± 9 |
| O=C(Cl)[C@@]1(F)C[C@H]1Cl | -8 ± 2 | 211 ± 9 |
| FC1=C(Cl)OCC1Cl | 7 ± 2 | 286 ± 2 |
| O=CCC(F)=C(Cl)Cl | 8 ± 2 | 301 ± 3 |

# O=C1CC(F)PO1

| product | reaction energy (kJ/mol) | barrier (kJ/mol) |
|---|---|---|
| F.O=C1CC=PO1 | 8 ± 2 | 220 ± 2 |
| O=CCC(F)P=O | 60 ± 2 | 227 ± 2 |
| F.O=c1cc[pH]o1 | 19 ± 2 | 236 ± 2 |
| O=C=CC(F)PO | 106 ± 2 | 284 ± 2 |
| OC1=CC(F)PO1 | 72 ± 2 | 312 ± 2 |
| O[C@@]12C[C@@H](F)P1O2 | 147 ± 2 | 330 ± 2 |